Isomers by computed energy, kcal/mol (electronic energies, gas phase; best shapes found)

isomer,energy
C/N=C/C(O)/C(C)=C\CO,0.0
CN/C=C(O)\C(C)=C/CO,4.8 ± 0.7
C/N=C/[C@H](O)[C@@H](C)[C@H]1CO1,10.2 ± 0.7

isomer,energy
CC[C@](C)(C(N)=O)[C@@H](C)C=O,0.0
CCO/C(N)=C(/C)C(C)C=O,30.8 ± 0.8
C=C1[C@H](C)[C@H](O)[C@@]1(N)OCC,45.0 ± 0.8

isomer,energy
C/C=C1/CN=C(N)C1F,0.0
C/C=C1/CNC(=N)C1F,4.0 ± 0.6
C/C=C1/CNC(N)=C1F,10.8 ± 0.6
C/C=C(/CN)C(F)C#N,14.2 ± 0.6
CC[C@]12CN1C(=N)[C@H]2F,37.7 ± 0.6
C=C[C@]12CN[C@@]1(N)[C@H]2F,45.3 ± 0.6

isomer,energy
C/C=C1\N=CN(N)C1(C)N[SiH3],0.0
C/C(=[NH+]\[SiH3])C1=NC[N-]NC1C,40.2 ± 2.1
C/C=C([N-]CN=[NH2+])/C(C)=N/[SiH3],60.9 ± 2.1
C[C@H]1NN2CN=C1[C@@]2(C)N[SiH3],71.6 ± 0.8